[1,3] hydrogen shift, calculated (gas phase, no zero-point energy; closed-shell steps only; machine-learned potential, ±0.6 kcal/mol)

(barrier; kcal/mol)
CS(=O)(=O)CC(=O)Cl | C=S(=O)(O)CC(=O)Cl | 64.5
O=C(Cl)CC1CCC1 | O/C(Cl)=C/C1CCC1 | 76.9
O=C(Cl)CC(F)(F)F | O/C(Cl)=C\C(F)(F)F | 75.3
C=CC(C)(Cl)C(N)=O | C=CC(C)(Cl)C(=N)O | 47.2
CCNC(=S)CCF | CC[NH2+]/C([S-])=C\CF | 80.6
C[Si](C)(C)CC(=O)Cl | C[Si](C)(C)/C=C(\O)Cl | 70.4
C=C(O)C(C)/C(O)=C\O | C=C(O)C(C)C(=O)CO | 57.3
CS(=O)(=O)CC(=O)Cl | CS(=O)(=O)/C=C(\O)Cl | 71.0
CC(C#CO)C(C)(C)N | CC(C=C=O)C(C)(C)N | 22.3
COC/N=C(/N)C(N)=O | COCNC(=N)C(N)=O | 45.8
CCC(=O)CN(C)C#N | CC/C(O)=C/N(C)C#N | 73.1